Calculated barriers (electronic energies, gas phase; relative to the pair in contact; from a machine-learned potential, ±3 kJ/mol)

From CP(C)/C=C\[N+](=O)[O-].[NH4+]

| product | barrier (kJ/mol) |
|---|---|
| CP1(C)=CC=[N+](O)O1.N | 24 |

From C=C[O-].CO/C=C\[N+](=O)[O-]

| product | barrier (kJ/mol) |
|---|---|
| C=COC(C=[N+]([O-])[O-])OC | 43 |
| C#COC.C=CO.O=N[O-] | 176 |

From C[O-].O=[N+]([O-])/C=C/CF

| product | barrier (kJ/mol) |
|---|---|
| CO.[O-][N+]([O-])=C/C=C/F | 21 |
| CO/C=C\CF.O=N[O-] | 118 |

From O=[N+]([O-])/C=C/CF.[BH4-]

| product | barrier (kJ/mol) |
|---|---|
| B.[O-][N+]([O-])=CCCF | 37 |
| BC(C)CF.O=N[O-] | 182 |

From O=[N+]([O-])/C=C\S.[Br-]

| product | barrier (kJ/mol) |
|---|---|
| O=N[O-].S/C=C/Br | 204 |
| Br.C#CS.O=N[O-] | 258 |

From COC(=O)/C=C/[N+](=O)[O-].[Cl-]

| product | barrier (kJ/mol) |
|---|---|
| COC(=O)/C=C/Cl.O=N[O-] | 67 |
| COC(=O)C=C=[N+]([O-])[O-].Cl | 118 |
| CCl.O=C([O-])/C=C/[N+](=O)[O-] | 235 |
| COC(=O)C(Cl)[C]N([O-])O | 253 |